Computed reactions and barriers (electronic energies, gas phase; products apart; ±3 kJ/mol)

O[C:2]1([OH:1])OC2=C(CC2)[S:3]1>>O[C:2](OC1=C([SH:3])CC1)=[O:1]
broken O1–H4, C2–S3; formed S3–H4
activation energy 73 kJ/mol, reaction energy -104 kJ/mol

O[C:1]1([OH:2])SC2=C(CC2)[O:3]1>>O[C:1](SC1=C([OH:3])CC1)=[O:2]
broken C1–O3, O2–H4; formed O3–H4
activation energy 93 kJ/mol, reaction energy -125 kJ/mol

OC1(O)OC2=C(S1)[CH2:1][CH2:2]2>>OC1(O)OC(=[CH2:2])C(=[CH2:1])S1
broken C1–C2
activation energy 134 kJ/mol, reaction energy -91 kJ/mol

C1CC2=C1O[C:2]([OH:1])([OH:3])S2>>C1CC2=C1O[C:2](=[O:1])S2.[OH2:3]
broken O1–H4, C2–O3; formed O3–H4
activation energy 165 kJ/mol, reaction energy -28 kJ/mol